[1,3] hydrogen shift, calculated (gas phase, no zero-point energy; closed-shell steps only)

reaction energy in eV
- OC1(CC=S)CCCN1 → OC1(/C=C\[S-])CCC[NH2+]1: +0.26 ± 0.03
- CC(=O)CCOC[O+](C)[B-](F)(F)F → C=C(O)CCOC[O+](C)[B-](F)(F)F: +0.51 ± 0.04
- CC(=S)C[C@]1(C)CO[C@@H]1C → C/C(S)=C\[C@]1(C)CO[C@@H]1C: +0.16 ± 0.03
- CCC(=O)C(Br)OC → C/C=C(\O)C(Br)OC: +0.37 ± 0.02
- N=C(NCO)C1CC=NC1 → N/C(=N/CO)C1CC=NC1: +0.27 ± 0.03
- OC/C=C/Br → O/C=C/CBr: -0.28 ± 0.02
- C=CC(O)N(C)C → C=[C-]C(O)[NH+](C)C: +2.64 ± 0.02
- O=C1CN=C=C(F)C1 → OC1=CC(F)=C=NC1: +0.48 ± 0.03
- O=C(C=S)/C=N\C1CC1 → OC(=C=S)/C=N\C1CC1: +0.54 ± 0.03
- CC1=C(O)C/C1=N/S → CC1=C(O)C=C1NS: +1.88 ± 0.02